Computed activation energies (gas phase, no zero-point energy; relative to separate molecules; closed-shell steps only; ±2 kJ/mol)

Start: COS(=O)(=O)OC.S
* CO.COS(=O)(=O)S, barrier 267 kJ/mol